Calculated relative energies of isomers, kcal/mol (electronic energies, gas phase; best shapes found; from a machine-learned potential, ±0.6 kcal/mol)

| isomer | energy |
|---|---|
| C1=CSC[C@H]([C@H]2CO2)C1 | 0.0 |
| C=CCSC1C=COC1 | 0.9 |
| C=CCSC/C=C\C=O | 1.0 |
| C=CCS/C=C/C1CO1 | 22.7 |
| C=CC[C@H](C=S)[C@@H]1CO1 | 22.9 |
| C=CC[C@H](C=S)[C@H]1CO1 | 23.1 |

| isomer | energy |
|---|---|
| BrC1CCC=CS1 | 0.0 |
| BrC1=CCCCS1 | 1.6 |
| S=CCC/C=C/Br | 23.0 |
| C=CSC(Br)C=C | 25.8 |
| C=C[CH-]/[S+]=C/CBr | 48.7 |
| C=C[C-](Br)/[S+]=C\C | 53.3 |